Addition: 10 computed examples (gas phase, no zero-point energy; relative to separate molecules; closed-shell steps only; ±4 kJ/mol)

barrier in kJ/mol
C/C(=C/F)NO.C/C(Br)=C(/N)F>>C/C(=N/O)[C@@H](F)[C@](N)(F)[C@@H](C)Br  157
C/N=C/C(=N)Cl.ONOO>>CNC(ONOO)C(=N)Cl  177
CCC(S)C=O.OC/N=C\Br>>CC[C@@H](S)CO[C@H](Br)/N=C\O  173
C/N=C1\CNO1.CCOSC#N>>CCOS/C=N/N(C)C1=CNO1  233
O=C1NCOO1.O=CC1=C(Br)C1>>O=C[C@@H]1C[C@@]1(Br)OC1=NCOO1  95
CN1CNSC1.FC(=S)C1=CN1>>CN1CSN[C@@H]1[C@H]1N/C1=C(\F)S  179
FC1(Cl)COC1.O=NC=C=NO>>O=N/C=C(/NO)[C@@H]1OC[C@@]1(F)Cl  302
C=C1SC12CO2.CC1=C(C)OC1>>C=C1CO[C@@]1(C)C[C@H]1S[C@@]12CO2  142
C=C(N)C(O)=S.N#CCC=N>>C=C(N)C(=O)SNCCC#N  194
C/C(=C/F)NO.C/C(Br)=C(/N)F>>C[C@@H](NO)[C@H](F)[C@](C)(Br)C(=N)F  169